Ring closure (ring of 4), calculated (gas phase, no zero-point energy; closed-shell steps only; from a machine-learned potential)

barrier, reaction energy in kcal/mol
C=NC1=CCC(F)C1 → F[C@H]1CC2=NC[C@@H]2C1: 43.1 ± 0.6, 15.5 ± 0.6
C=C=C(N=N)SC → C=C1NN=C1SC: 35.1 ± 0.5, -11.7 ± 0.5
C=C(C(N)=O)/C(C)=C/C → CC1=C(C(N)=O)CC1C: 38.3 ± 0.6, 2.8 ± 0.6
C=C/C=C\SC(C=C)OC(C)=O → C=C[C@H](OC(C)=O)S[C@H]1C=CC1: 48.7 ± 0.8, 11.1 ± 0.8
C=C(/N=C/F)C(=C)/C(C)=C/C → C/C=C(\C)C1=C(/N=C/F)CC1: 43.9 ± 0.8, 0.4 ± 0.8
N=CC(O)=S → OC1=CNS1: 59.7 ± 2.0, 35.4 ± 0.3
C=CCS/C=C/C(C)=O → C=CCSC1C=C(C)O1: 44.5 ± 0.6, 28.0 ± 0.6
C=CCS/C=C/c1ccncc1 → C=CCS[C@H]1C=C2C=CN=C[C@@H]21: 56.8 ± 0.8, 44.9 ± 0.8
N=C(F)C1=COC1 → FC1=C2COC2N1: 54.4 ± 0.5, 45.5 ± 0.5
C=C/N=N/C(C)O[SiH2]Cl → CC(O[SiH2]Cl)N1CC=N1: 40.5 ± 0.7, 11.4 ± 0.6
CN(S)C/C(N)=C/N=O → CN(S)CC1(N)C=NO1: 33.7 ± 0.6, 6.1 ± 0.6
O=NC1(F)C(=O)N=CC=C1Cl → O=N[C@]1(F)C(=O)N2C=C[C@@]21Cl: 68.6 ± 0.8, 41.2 ± 0.8